Computed reactant, transition state and product (gas phase, electronic energies; machine-learned potential, ±3 kJ/mol)

CO[C@]1(C)C[C@@H](/N=C/CF)C1 → CC1=CC(/N=C/CF)C1.CO (loss of methanol)

Reactant (Å):
C -2.97 -1.25 1.51
O -1.65 -1.70 1.29
C -0.78 -0.69 0.82
C -0.59 0.43 1.81
C -1.04 -0.22 -0.63
C 0.44 -0.49 -0.97
N 1.23 0.72 -0.88
C 2.02 0.97 -1.83
C 2.89 2.19 -1.87
F 2.74 2.97 -0.75
C 0.54 -1.32 0.33
H -3.37 -0.73 0.63
H -3.04 -0.59 2.37
H -3.58 -2.13 1.70
H 0.18 1.11 1.45
H -1.51 1.00 1.95
H -0.28 0.02 2.78
H -1.69 -0.92 -1.16
H -1.38 0.81 -0.78
H 0.64 -1.03 -1.90
H 2.12 0.31 -2.70
H 2.66 2.78 -2.75
H 3.94 1.88 -1.93
H 1.43 -1.16 0.95
H 0.40 -2.38 0.14

Transition state (Å), 298 kJ/mol above it:
C -3.12 -1.42 1.29
O -1.82 -1.69 0.82
C -0.59 -0.23 0.91
C -0.95 0.47 2.17
C -0.80 0.09 -0.48
C 0.61 -0.38 -0.84
N 1.52 0.74 -1.00
C 2.13 0.84 -2.10
C 3.08 1.96 -2.40
F 3.22 2.82 -1.35
C 0.71 -0.94 0.60
H -3.51 -0.48 0.88
H -3.11 -1.36 2.38
H -3.79 -2.23 0.99
H -0.22 1.27 2.30
H -1.94 0.91 2.11
H -0.90 -0.20 3.03
H -1.59 -1.07 -0.23
H -1.31 0.97 -0.87
H 0.70 -1.09 -1.67
H 2.00 0.12 -2.92
H 2.72 2.52 -3.26
H 4.06 1.55 -2.64
H 1.56 -0.55 1.16
H 0.66 -2.03 0.68

Product (Å), at 77 kJ/mol:
C -3.43 -1.85 0.56
O -2.13 -2.18 0.11
C -0.32 0.35 1.31
C -1.08 0.51 2.57
C -0.52 0.71 0.03
C 0.76 0.07 -0.47
N 1.73 1.01 -1.00
C 2.20 0.77 -2.14
C 3.20 1.65 -2.82
F 3.55 2.73 -2.05
C 1.02 -0.32 1.02
H -3.85 -1.00 0.02
H -3.44 -1.63 1.63
H -4.06 -2.71 0.38
H -0.48 1.05 3.31
H -2.00 1.05 2.41
H -1.31 -0.47 3.00
H -1.59 -1.39 0.20
H -1.29 1.26 -0.48
H 0.62 -0.79 -1.14
H 1.91 -0.12 -2.73
H 2.79 2.01 -3.76
H 4.10 1.07 -3.04
H 1.88 0.19 1.44
H 1.08 -1.39 1.21

Bond lengths, start to saddle to product (Å; atoms in order): O2–C3 1.41, 1.90, 3.33; C5–H18 1.09, 1.42, 2.35; O2–H18 2.57, 1.24, 0.96


N[C@H]1[C@@H]2CC[C@@]1(O)C2 → C=C(O)CC/C=C/N

Reactant (Å):
N -1.76 1.36 -0.34
C -1.01 0.20 0.11
C -0.17 -0.61 -0.92
C 0.49 -1.65 -0.01
C 0.92 -0.73 1.17
C 0.40 0.59 0.62
O 0.55 1.70 1.44
C 0.86 0.54 -0.86
H -2.75 1.15 -0.38
H -1.49 1.66 -1.27
H -1.62 -0.38 0.80
H -0.60 -0.95 -1.86
H -0.20 -2.43 0.30
H 1.35 -2.12 -0.49
H 0.43 -0.98 2.11
H 2.00 -0.71 1.33
H -0.14 2.32 1.17
H 0.57 1.43 -1.42
H 1.90 0.30 -1.06

Transition state (Å), 261 kJ/mol above it:
N -1.68 1.38 -0.59
C -1.05 0.23 -0.00
C -0.87 -0.99 -0.72
C 0.21 -1.83 -0.12
C 0.89 -0.93 0.93
C 0.59 0.53 0.55
O 0.55 1.30 1.72
C 1.31 1.16 -0.52
H -2.68 1.36 -0.46
H -1.50 1.42 -1.59
H -1.41 0.11 1.02
H -1.13 -1.07 -1.77
H -0.16 -2.74 0.36
H 0.91 -2.16 -0.89
H 0.45 -1.08 1.91
H 1.96 -1.11 1.01
H 0.28 2.19 1.47
H 1.24 0.77 -1.52
H 1.81 2.10 -0.35

Product (Å), at 14 kJ/mol:
N -2.74 0.72 -1.13
C -1.62 0.17 -0.50
C -0.88 -0.84 -0.97
C 0.37 -1.38 -0.34
C 0.77 -0.77 1.00
C 1.37 0.60 0.97
O 1.71 0.98 2.24
C 1.59 1.35 -0.10
H -3.44 1.07 -0.49
H -3.16 0.11 -1.81
H -1.33 0.70 0.40
H -1.20 -1.33 -1.89
H 0.24 -2.45 -0.19
H 1.21 -1.28 -1.03
H -0.09 -0.75 1.68
H 1.50 -1.42 1.48
H 2.10 1.86 2.21
H 1.28 1.02 -1.08
H 2.06 2.32 -0.02

Bond lengths, start to saddle to product (Å; atoms in order): C2–C6 1.55, 1.76, 3.36; C3–C8 1.55, 3.06, 3.42